Computed reactions, easiest found (gas phase, no zero-point energy; ±0.6 kcal/mol)

Start: CC#C[C@]1(S)C(=O)[C@@H]1O
- CC#C/C(S)=C(\O)C=O: barrier 3.6 kcal/mol, energy change -36.3 kcal/mol
- CC#CC(=S)/C(O)=C\O: barrier 7.5 kcal/mol, energy change -33.5 kcal/mol
- CC=C=C(S)C(=O)C=O: barrier 22.2 kcal/mol, energy change -35.8 kcal/mol